Easiest reactions found, calculated (electronic energies, gas phase; reactants and products apart; closed-shell steps only; machine-learned potential)

O=C(CC(F)F)SCCO

| product | barrier (eV) | reaction energy (eV) |
|---|---|---|
| OC1(CC(F)F)OCCS1 | 1.92 ± 0.03 | 0.14 ± 0.03 |
| O=C(CC(F)F)OCCS | 2.11 ± 0.03 | -0.17 ± 0.03 |
| OCCOC(=S)CC(F)F | 2.73 ± 0.03 | 0.61 ± 0.03 |
| C=CSC(=O)CC(F)F.O | 2.77 ± 0.03 | 0.61 ± 0.03 |
| F.O=C(/C=C/F)SCCO | 2.88 ± 0.03 | 0.89 ± 0.03 |
| CC=O.O=C(S)CC(F)F | 3.03 ± 0.03 | 0.60 ± 0.03 |
| O=C=CC(F)F.OCCS | 3.04 ± 0.03 | 1.56 ± 0.03 |
| OCCS/C(O)=C/C(F)F | 3.11 ± 0.03 | 0.85 ± 0.03 |
| C=O.CSC(=O)CC(F)F | 4.25 ± 0.03 | 0.86 ± 0.03 |

COC(=O)CSC(=O)CB(O)O

| product | barrier (eV) | reaction energy (eV) |
|---|---|---|
| C=C(OB(O)O)SCC(=O)OC | 1.37 ± 0.04 | -0.24 ± 0.04 |
| COC(=O)CSC1(O)CB(O)O1 | 2.27 ± 0.04 | 0.96 ± 0.04 |
| CO.O=C1CSC(=O)C1B(O)O | 3.06 ± 0.04 | 0.54 ± 0.04 |
| CO/C(O)=C/SC(=O)CB(O)O | 3.16 ± 0.04 | 0.95 ± 0.04 |
| CO.O=C=CSC(=O)CB(O)O | 3.35 ± 0.04 | 1.82 ± 0.04 |

C=C=C(Br)O/C(CC)=C(\C)O

| product | barrier (eV) | reaction energy (eV) |
|---|---|---|
| CCC(=O)C(C)(O)CC#CBr | 1.38 ± 0.03 | -0.90 ± 0.03 |
| C=C/C(Br)=[O+]\[C-](CC)C(=C)O | 1.80 ± 0.03 | 0.99 ± 0.09 |
| C=C=C(O)Br.CC=C=C(C)O | 3.37 ± 0.03 | 1.27 ± 0.03 |
| C=C=C(Br)OC(=C=C)CC.O | 3.70 ± 0.03 | 1.29 ± 0.03 |

CC(=O)O.FC(F)c1ccc[nH]1

| product | barrier (eV) | reaction energy (eV) |
|---|---|---|
| CC(=O)OC1(C(F)F)CC=CN1 | 1.48 ± 0.04 | 0.30 ± 0.04 |
| CC(=O)OC1C=C(C(F)F)NC1 | 1.86 ± 0.04 | 0.41 ± 0.04 |
| CC(O)(O)n1cccc1C(F)F | 1.93 ± 0.04 | 0.15 ± 0.04 |
| O=C(O)C[C@@H]1C=C[C@@H](C(F)F)N1 | 2.74 ± 0.04 | 0.20 ± 0.04 |

NCCC(=O)SCc1ccc(F)cc1

| product | barrier (eV) | reaction energy (eV) |
|---|---|---|
| C=C1C=CC(F)=CC1OC(=S)CCN | 2.67 ± 0.04 | 1.90 ± 0.04 |
| Fc1ccc(CS)cc1.NCC=C=O | 3.01 ± 0.04 | 1.63 ± 0.04 |
| C=N.CC(=O)SCc1ccc(F)cc1 | 4.44 ± 0.04 | 0.96 ± 0.04 |

CSC(=O)CS(C)=O

| product | barrier (eV) | reaction energy (eV) |
|---|---|---|
| CS/C([O-])=C/[S+](C)O | 1.87 ± 0.02 | 0.60 ± 0.02 |
| C=C(O)SC.C=S=O | 2.09 ± 0.03 | 1.53 ± 0.02 |
| [CH2-][S+](O)CC(=O)SC | 2.24 ± 0.03 | 1.22 ± 0.03 |
| [CH2-][S+](C)OC(=O)SC | 2.37 ± 0.02 | 0.75 ± 0.03 |
| [CH2-][S+]1CC(O)(SC)O1 | 2.74 ± 0.03 | 1.61 ± 0.03 |
| COC(=S)CS(C)=O | 2.79 ± 0.02 | 0.59 ± 0.02 |
| CS/C(O)=C/S(C)=O | 2.85 ± 0.02 | 0.48 ± 0.02 |